Calculated reaction energies (electronic energies, gas phase; products apart; closed-shell steps only)

reactant: CC(C)C1=CC1=O
product: C#CC(C)C.[C-]#[O+]
reaction energy: -5.6 ± 0.3 kcal/mol

reactant: CC(C)C1=CC1=O
product: C[C@H]1C[C@@]12C=C2O
reaction energy: 38.0 ± 0.3 kcal/mol

reactant: CC(C)C1=CC1=O
product: C=CC.OC1=C=C1
reaction energy: 62.4 ± 0.3 kcal/mol

reactant: CC(C)C1=CC1=O
product: C/C=C1C=C/1OC
reaction energy: 34.6 ± 0.3 kcal/mol

---

reactant: CC(=C=C=O)C#N
product: [C-]#[N+]C(C)=C=C=O
reaction energy: 19.7 ± 0.5 kcal/mol

reactant: CC(=C=C=O)C#N
product: C=C(C#N)C#CO
reaction energy: 16.8 ± 0.5 kcal/mol

---

reactant: CP1N=CCC1O
product: CP/N=C\CC=O
reaction energy: 14.7 ± 0.5 kcal/mol

reactant: CP1N=CCC1O
product: CP1=CC=CN=1.O
reaction energy: 2.8 ± 0.5 kcal/mol

reactant: CP1N=CCC1O
product: C.OC1C=CN=P1
reaction energy: 28.7 ± 0.5 kcal/mol

reactant: CP1N=CCC1O
product: [C-]#[N+]P(C)C(C)O
reaction energy: 12.4 ± 0.5 kcal/mol

reactant: CP1N=CCC1O
product: C.O=CC[CH-][N+]#P
reaction energy: 39.7 ± 0.5 kcal/mol

reactant: CP1N=CCC1O
product: C/P=N\CCC=O
reaction energy: 16.1 ± 0.5 kcal/mol

reactant: CP1N=CCC1O
product: CP1N[C@H]2C[C@@H]1O2
reaction energy: 21.5 ± 0.5 kcal/mol

reactant: CP1N=CCC1O
product: CC=[N+]=P(C)=C[O-]
reaction energy: 9.0 ± 0.5 kcal/mol

---

reactant: CSOOC(C)(C)N
product: CC(C)=N.CSOO
reaction energy: 20.5 ± 0.6 kcal/mol

---

reactant: CC#CC=C=CN(C)C
product: CC#C/C=C\[C]N(C)C
reaction energy: 12.0 ± 0.7 kcal/mol

reactant: CC#CC=C=CN(C)C
product: C=C=C=C/C=C/N(C)C
reaction energy: -8.8 ± 0.6 kcal/mol

reactant: CC#CC=C=CN(C)C
product: C#CC=C=C(C)N(C)C
reaction energy: 2.1 ± 0.6 kcal/mol

---

reactant: C=C(C)CCBCP
product: CC1CCB(CP)C1
reaction energy: -22.5 ± 0.6 kcal/mol

reactant: C=C(C)CCBCP
product: CC1CCBCPC1
reaction energy: -22.2 ± 0.6 kcal/mol

reactant: C=C(C)CCBCP
product: CC1(C)CCBC1P
reaction energy: -12.7 ± 0.6 kcal/mol

reactant: C=C(C)CCBCP
product: CC1(C)CCB1CP
reaction energy: -1.8 ± 0.6 kcal/mol

---

reactant: C=C(OCO)C1C=C1
product: C=O.CC(=O)C1C=C1
reaction energy: 2.1 ± 0.3 kcal/mol

reactant: C=C(OCO)C1C=C1
product: C=C(O)C1C=C1.C=O
reaction energy: 14.2 ± 0.3 kcal/mol

reactant: C=C(OCO)C1C=C1
product: OCOC1=CC=CC1
reaction energy: -50.8 ± 0.3 kcal/mol

reactant: C=C(OCO)C1C=C1
product: OCO[C@]12C[C@@H]3[C@H]1[C@@H]32
reaction energy: 13.0 ± 0.3 kcal/mol

---

reactant: C=C1OC1C(C)(C)CC
product: CCC(C)(C)C1=C(O)C1
reaction energy: 13.4 ± 0.4 kcal/mol

reactant: C=C1OC1C(C)(C)CC
product: C=C(C=O)C(C)(C)CC
reaction energy: -27.4 ± 0.4 kcal/mol

reactant: C=C1OC1C(C)(C)CC
product: C#CC(O)C(C)(C)CC
reaction energy: -0.6 ± 0.4 kcal/mol